Calculated reactions, lowest barriers found (gas phase, electronic energies; relative to separate molecules; machine-learned potential, ±0.9 kcal/mol)

**C=CC=C.C=CCN=C=S**

| product | reaction energy (kcal/mol) | barrier (kcal/mol) | kind |
|---|---|---|---|
| C=CCN1CC=CCC1=S | -30.9 | 33.4 | [4+2] cycloaddition |
| C=CC(C)C/C=C\N=C=S | -26.0 | 34.9 | addition |

* * *

**C#N.S=C=NCc1ccc(Cl)cc1**

| product | reaction energy (kcal/mol) | barrier (kcal/mol) | kind |
|---|---|---|---|
| S=C=NC[C@@]12C=C[C@@](Cl)(C=C1)C=N2 | 21.8 | 42.9 | [4+2] cycloaddition |
| N=CC(=S)/N=C\c1ccc(Cl)cc1 | 3.0 | 44.3 | addition |
| S=C=NCC1=C[C@H]2C=N[C@@H]1C=C2Cl | 22.8 | 45.6 | [4+2] cycloaddition |
| C=NC(=S)/N=C\c1ccc(Cl)cc1 | 6.0 | 52.9 | addition |
| N#CC1C=C(Cl)CC=C1CN=C=S | 5.6 | 57.5 | addition |